Calculated start, saddle point and product (electronic energies, gas phase; ±0.8 kcal/mol)

CN1CO[C@H](Br)C[C@]1(N)CO → CNCOC(Br)CC(=N)CO

Start (Å)
C 1.570 1.206 0.074
N 0.220 0.912 -0.400
C -0.776 1.728 0.175
O -1.093 1.420 1.565
C -1.193 0.079 1.823
Br 0.337 -0.545 2.986
C -1.294 -0.784 0.582
C -0.242 -0.495 -0.511
N -0.888 -0.762 -1.787
C 0.911 -1.487 -0.406
O 1.744 -1.332 -1.548
H 1.736 0.948 1.122
H 1.730 2.277 -0.044
H 2.291 0.688 -0.549
H -0.461 2.766 0.199
H -1.707 1.641 -0.388
H -2.016 -0.097 2.506
H -2.279 -0.578 0.153
H -1.291 -1.836 0.859
H -1.596 -0.061 -1.962
H -0.192 -0.672 -2.519
H 0.470 -2.484 -0.391
H 1.468 -1.330 0.518
H 2.369 -2.059 -1.565

Saddle point (Å), 53.1 kcal/mol above the start
C 1.452 1.347 -0.151
N 0.093 0.913 -0.491
C -0.952 1.664 0.186
O -1.034 1.360 1.564
C -1.151 0.009 1.860
Br 0.419 -0.532 2.967
C -1.312 -0.876 0.641
C -0.324 -0.659 -0.515
N -0.956 -0.644 -1.776
C 0.912 -1.535 -0.367
O 1.741 -1.381 -1.510
H 1.649 1.181 0.907
H 1.542 2.411 -0.369
H 2.155 0.788 -0.757
H -0.742 2.729 0.132
H -1.888 1.435 -0.325
H -1.959 -0.128 2.569
H -2.302 -0.681 0.222
H -1.298 -1.919 0.953
H -0.287 0.705 -1.589
H -0.363 -1.132 -2.440
H 0.544 -2.562 -0.294
H 1.458 -1.299 0.547
H 2.423 -2.052 -1.473

Product (Å), 9.3 kcal/mol from the start
C 1.690 2.114 0.347
N 0.645 1.289 -0.241
C -0.683 1.693 0.094
O -1.061 1.254 1.402
C -1.071 -0.087 1.671
Br 0.660 -0.693 2.506
C -1.521 -1.048 0.577
C -0.729 -1.264 -0.693
N -1.234 -0.872 -1.793
C 0.561 -2.037 -0.607
O 1.036 -2.260 -1.923
H 1.665 1.995 1.428
H 1.578 3.179 0.111
H 2.660 1.775 -0.005
H -0.804 2.778 0.168
H -1.373 1.291 -0.647
H -1.728 -0.214 2.524
H -2.511 -0.708 0.265
H -1.645 -2.014 1.072
H 0.738 1.203 -1.242
H -0.621 -1.154 -2.559
H 0.372 -2.984 -0.088
H 1.271 -1.462 -0.015
H 1.919 -2.627 -1.864

Changing bonds at start, saddle and product (Å; atoms numbered as listed): N2-C8 1.49, 1.63, 2.93; N9-H20 1.01, 1.52, 2.91; N2-H20 2.59, 1.18, 1.01